Lowest calculated barriers found (gas phase, no zero-point energy; relative to separate molecules; products apart, ions in contact; from a machine-learned potential)

Reactions of CC/C=C/F.PC1C=CN1
1. C/C=C/[C@H](F)[C@H]1CN[C@@H]1P; ΔE -31.3 ± 0.7 kcal/mol   activation energy 30.9 ± 0.7 kcal/mol  (addition)
2. CCC[C@H](F)[C@H]1C=N[C@@H]1P; ΔE -36.0 ± 0.7 kcal/mol   activation energy 31.3 ± 0.7 kcal/mol  (addition)
3. CCC[C@H](F)[C@H]1C=C(P)N1; ΔE -30.4 ± 0.7 kcal/mol   activation energy 31.5 ± 0.7 kcal/mol  (addition)
4. CC[C@H](CF)[C@H]1C=C(P)N1; ΔE -28.9 ± 0.7 kcal/mol   activation energy 33.7 ± 0.7 kcal/mol  (addition)
5. CC[C@H](CF)[C@H]1C=N[C@@H]1P; ΔE -32.9 ± 0.7 kcal/mol   activation energy 35.0 ± 0.7 kcal/mol  (addition)
6. CC[C@H](CF)[C@@H]1C=N[C@H]1P; ΔE -33.6 ± 0.7 kcal/mol   activation energy 35.7 ± 0.7 kcal/mol  (addition)
7. CCC[C@H](F)N1C=C[C@H]1P; ΔE -29.3 ± 0.7 kcal/mol   activation energy 51.4 ± 0.7 kcal/mol  (addition)

* * *

Reactions of C/N=C(/C)CCO
1. C=C(C)NC.C=O; ΔE 20.3 ± 0.5 kcal/mol   activation energy 43.0 ± 0.5 kcal/mol  (loss of formaldehyde)
2. C=C/C(C)=N\C.O; ΔE 10.2 ± 0.5 kcal/mol   activation energy 65.4 ± 0.5 kcal/mol  (loss of water)
3. CC1=NCCC1.O; ΔE -11.7 ± 0.5 kcal/mol   activation energy 90.2 ± 2.1 kcal/mol  (loss of water)
4. C=O.CN=C(C)C; ΔE 17.9 ± 0.5 kcal/mol   activation energy 92.7 ± 0.5 kcal/mol  (loss of formaldehyde)
5. C/N=C(/C)CC=O.[H][H]; ΔE 25.3 ± 0.5 kcal/mol   activation energy 93.0 ± 0.5 kcal/mol  (loss of hydrogen)

* * *

Reactions of CN(C)N(C)C(=O)O
1. CNN(C)C.O=C=O; ΔE 3.0 ± 0.6 kcal/mol   activation energy 38.8 ± 0.6 kcal/mol  (loss of carbon dioxide)
2. C=NC.CN=C(O)O; ΔE 13.6 ± 0.6 kcal/mol   activation energy 56.1 ± 0.6 kcal/mol
3. CO/C(O)=N/N(C)C; ΔE 16.9 ± 0.6 kcal/mol   activation energy 77.4 ± 0.6 kcal/mol  ([1,3] shift of a group)
4. CN1CC(=O)N1C.O; ΔE 26.2 ± 0.6 kcal/mol   activation energy 96.1 ± 0.6 kcal/mol  (loss of water)
5. CNCN(C)C(=O)O; ΔE -22.0 ± 0.6 kcal/mol   activation energy 99.5 ± 0.6 kcal/mol

* * *

Reactions of CSC/N=N/CC(C)Cl
1. C=NNCC(C)Cl.C=S; ΔE 25.7 ± 0.6 kcal/mol   activation energy 38.2 ± 0.6 kcal/mol

* * *

Reactions of CN1[C@H]2C[C@@]2(N)[C@@H]1N=S
1. C=N[C@H]1C[C@@]1(N)/C=N/S; ΔE -32.9 ± 2.1 kcal/mol   activation energy 23.8 ± 2.1 kcal/mol

* * *

Reactions of CS[C@H](CCl)[C@@H](Cl)CN
1. C[S+]1C(CN)C1CCl.[Cl-]; ΔE 36.1 ± 0.6 kcal/mol   activation energy 36.5 ± 0.6 kcal/mol  (loss of chloride)
2. CS/C(=C\CN)CCl.Cl; ΔE 20.2 ± 0.6 kcal/mol   activation energy 59.9 ± 0.6 kcal/mol  (loss of hydrogen chloride)
3. C=C(SC)C(Cl)CN.Cl; ΔE 19.2 ± 0.6 kcal/mol   activation energy 64.2 ± 0.6 kcal/mol  (loss of hydrogen chloride)
4. CSC(CCl)[C-](Cl)C[NH3+]; ΔE 61.2 ± 0.6 kcal/mol   activation energy 65.8 ± 0.6 kcal/mol  ([1,3] hydrogen shift)
5. CSC(Cl)(CCl)CCN; ΔE 2.5 ± 0.6 kcal/mol   activation energy 79.3 ± 0.7 kcal/mol

* * *

Reactions of CC#COBr.CC(=N)OC=O
1. CC(=N)OC(Br)OC(C)=C=O; ΔE -54.2 ± 0.8 kcal/mol   activation energy 9.0 ± 2.1 kcal/mol
2. C=C=C=O.CC(=[NH2+])OC=O.[Br-]; ΔE -44.5 ± 0.8 kcal/mol   activation energy 21.2 ± 2.2 kcal/mol  (loss of bromide)

* * *

Reactions of C/C=C(/C)C(=N)CN
1. C=C/C(C)=C(\N)CN; ΔE 1.5 ± 0.6 kcal/mol   activation energy 30.8 ± 0.6 kcal/mol  ([1,5] hydrogen shift)
2. CCC1(C)NCC1=N; ΔE 8.1 ± 0.6 kcal/mol   activation energy 90.6 ± 0.6 kcal/mol

* * *

Reactions of CCC#CN1OC1(C)O
1. CCC=C=NOC(C)=O; ΔE -30.9 ± 0.6 kcal/mol   activation energy 28.0 ± 0.6 kcal/mol
2. CCC#C/[N+]([O-])=C(\C)O; ΔE -5.1 ± 0.6 kcal/mol   activation energy 37.3 ± 0.6 kcal/mol  (ring opening)
3. CCC#CN(O)C(C)=O; ΔE -19.5 ± 0.6 kcal/mol   activation energy 44.9 ± 0.7 kcal/mol

* * *

Reactions of F[C@H]1C[C@]1(F)Cl.N/C=C/C#CO
1. N[C@@H](C=C=CO)[C@@H]1[C@H](F)[C@@]1(F)Cl; ΔE -22.9 ± 0.9 kcal/mol   activation energy 46.8 ± 0.9 kcal/mol  (addition)
2. N[C@H](C=C=CO)[C@H]1[C@H](F)[C@@]1(F)Cl; ΔE -24.9 ± 0.9 kcal/mol   activation energy 47.7 ± 0.9 kcal/mol  (addition)
3. N[C@@H](C=C=CO)[C@]1(F)C[C@]1(F)Cl; ΔE -27.9 ± 0.8 kcal/mol   activation energy 47.7 ± 0.8 kcal/mol  (addition)
4. NCC=C=C(O)[C@@H]1[C@H](F)[C@@]1(F)Cl; ΔE -23.4 ± 0.8 kcal/mol   activation energy 61.8 ± 0.8 kcal/mol  (addition)
5. NCC=C=C(O)[C@H]1[C@H](F)[C@@]1(F)Cl; ΔE -26.1 ± 0.8 kcal/mol   activation energy 63.5 ± 0.8 kcal/mol  (addition)
6. NCC=C=C(O)[C@]1(F)C[C@]1(F)Cl; ΔE -27.5 ± 0.8 kcal/mol   activation energy 63.5 ± 0.8 kcal/mol  (addition)

* * *

Reactions of ClC#CC1CC2=C([SiH2]1)S2
1. ClC#CC1CC2=C([SiH-]1)[SH+]2; ΔE 46.6 ± 0.7 kcal/mol   activation energy 52.1 ± 0.7 kcal/mol  (hydrogen shift)

* * *

Reactions of CC#CC(N)O.CCC([SiH3])=S
1. C=C=C([C@H](N)O)[C@@]([SiH3])(S)CC; ΔE -22.1 ± 0.8 kcal/mol   activation energy 20.7 ± 0.8 kcal/mol  (addition)
2. CC#CC(N)O[SiH3].CCC=S; ΔE -22.9 ± 0.8 kcal/mol   activation energy 39.6 ± 0.8 kcal/mol